Easiest reactions found, calculated (gas phase, electronic energies; products apart; closed-shell steps only; machine-learned potential)

reaction, barrier, reaction energy (kJ/mol)
CCCOCCC=N>>C=CC=N.CCCO,261 ± 2,+59 ± 2
CCCOCCC=N>>CCCOC/C=C\N,288 ± 2,+1 ± 2
CCCOCCC=N>>C=COCCC.C=N,352 ± 2,+103 ± 2
CCCOCCC=N>>C#N.CCCOCC,454 ± 9,+33 ± 2
NC(=C=O)C#CC=O>>N=C1C=C(C=O)C1=O,370 ± 9,-83 ± 2
CC(C)C(=O)O>>CCC.O=C=O,327 ± 1,-16 ± 1
CC(C)C(=O)O>>CC(C)=C(O)O,327 ± 1,+110 ± 1
CC(C)C(=O)O>>CC(C)=C=O.O,340 ± 1,+162 ± 1
CC(C)C(=O)O>>CC(C)O.[C-]#[O+],452 ± 1,+103 ± 1
C=CC(BC)CN>>BC.C=C=CCN,166 ± 2,+183 ± 2
C=CC(BC)CN>>C=CC(=C)BC.N,185 ± 2,+36 ± 2
C=CC(BC)CN>>C=CB(C)CCN,222 ± 2,-48 ± 2
C=CC(BC)CN>>C=CCBC.C=N,426 ± 2,+90 ± 2
COc1ccc(CCC(=O)O)cc1>>COC1=C[C@H]2OC(=O)CC[C@@H]2C=C1,314 ± 2,+120 ± 2
COc1ccc(CCC(=O)O)cc1>>COC1=CC=C2CCC(=O)OC1C2,321 ± 2,+175 ± 2
COc1ccc(CCC(=O)O)cc1>>CCc1ccc(OC)cc1.O=C=O,321 ± 2,-18 ± 2
C=C(C)SNOCC>>C=C(C)S(=N)OCC,173 ± 9,-44 ± 2
C=C(C)SNOCC>>C=CC.CCON=S,274 ± 9,+90 ± 2
C=C(C)SNOCC>>C=C=C.CCONS,390 ± 2,+168 ± 2
SN(CBr)C1CN1>>[CH2-]/[NH+]=C/N(S)CBr,180 ± 2,+103 ± 2
SN(CBr)C1CN1>>C=NC1CN1.SBr,223 ± 2,+66 ± 2
SN(CBr)C1CN1>>N=CCN(S)CBr,256 ± 9,-53 ± 2
SN(CBr)C1CN1>>C1=NC1.SNCBr,292 ± 2,+130 ± 2
CP(C)C(CC1CCC1)C(=O)O>>C=C.C=CCC(C(=O)O)P(C)C,296 ± 9,+93 ± 4
CP(C)C(CC1CCC1)C(=O)O>>C.C=PC(CC1CCC1)C(=O)O,338 ± 9,+117 ± 4
CP(C)C(CC1CCC1)C(=O)O>>C=C[C@H](C)C[C@@H](C(=O)O)P(C)C,346 ± 9,-18 ± 4
CP(C)C(CC1CCC1)C(=O)O>>CP(C)/C=C/C1CCC1.O[C]O,365 ± 4,+299 ± 4